Lowest calculated barriers found (gas phase, electronic energies; products apart; closed-shell steps only; machine-learned potential)

reaction, barrier, reaction energy (kJ/mol)
CCC1(CCS)[C@H](C)S[C@H]1C>>C/C=C(\CC)CCS.CC=S  249 ± 9  +107 ± 3
CCC1(CCS)[C@H](C)S[C@H]1C>>C/C=C(/CC)CCS.CC=S  282 ± 9  +103 ± 3
CCC1(CCS)[C@H](C)S[C@H]1C>>C=CC1(CC)[C@H](C)S[C@H]1C.S  315 ± 3  +82 ± 3
CCC1(CCS)[C@H](C)S[C@H]1C>>C=S.CCC1(C)[C@H](C)S[C@H]1C  334 ± 3  +103 ± 3
NC[C@]12C[C@H]1NC2(Cl)Cl>>Cl.NC[C@]12C[C@H]1N=C2Cl  153 ± 3  +87 ± 3
NC[C@]12C[C@H]1NC2(Cl)Cl>>NCC1=C(Cl)NC1CCl  246 ± 3  -32 ± 3
NC[C@]12C[C@H]1NC2(Cl)Cl>>NCC1(C(N)(Cl)Cl)C=C1  299 ± 3  +58 ± 3
NC[C@]12C[C@H]1NC2(Cl)Cl>>NCC1CC=NC1(Cl)Cl  396 ± 3  -141 ± 3
C/N=C\C(C)CN>>C=N/C=C/C.CN  261 ± 2  +88 ± 2
C/N=C\C(C)CN>>C=C(C)/C=N\C.N  271 ± 2  +55 ± 2
C/N=C\C(C)CN>>C.C=N/C=C/CN  340 ± 2  +75 ± 2
C/N=C\C(C)CN>>CN[C]C(C)CN  340 ± 2  +122 ± 2
C/N=C\C(C)CN>>C=NCC(C)CN  364 ± 2  0 ± 2
C/N=C\C(C)CN>>CN[C@H]1NC[C@@H]1C  380 ± 2  +28 ± 2
O[C@H]1O[C@@H]2C[C@]12O>>O=C[C@@]1(O)C[C@H]1O  156 ± 1  -85 ± 1
O[C@H]1O[C@@H]2C[C@]12O>>O=C1CCOC1O  277 ± 1  -175 ± 1
C=C(C(C)CO)N1CN1>>C=[NH+][N-]C(=C)C(C)CO  156 ± 3  +2 ± 3
C=C(C(C)CO)N1CN1>>C=C(C(C)CO)[N+](=C)[NH-]  173 ± 3  +22 ± 3
C=C(C(C)CO)N1CN1>>C/C=C(\C)N1CN1.C=O  187 ± 3  +86 ± 3
C=C(C(C)CO)N1CN1>>C[C@H]1COC[C@@H]1N1CN1  356 ± 3  -20 ± 3
O=C/C(Br)=C\C1(Cl)CN1>>O[C@H]1C(Br)=C[C@]2(Cl)CN12  158 ± 3  -36 ± 3
O=C/C(Br)=C\C1(Cl)CN1>>Cl.O=C/C(Br)=C\C1=NC1  170 ± 3  +79 ± 3
O=C/C(Br)=C\C1(Cl)CN1>>NC/C(Cl)=C\C(Br)=C=O  197 ± 9  -38 ± 3
O=C/C(Br)=C\C1(Cl)CN1>>Cl.O=C=C(Br)/C=C1\CN1  230 ± 3  +116 ± 3
O=C/C(Br)=C\C1(Cl)CN1>>NCC(Cl)=C=C(Br)C=O  272 ± 3  -3 ± 3